[R]C(NCC(C)=O)C(=O)O (loss of carbon dioxide): computed barriers against R (gas phase, no zero-point energy; closed-shell steps only; lowest routes found; from a machine-learned potential, ±4 kJ/mol)

R = trifluoromethoxy: CC(=O)CNC(OC(F)(F)F)C(=O)O → CC(=O)CNCOC(F)(F)F.O=C=O

barrier, kJ/mol
CC(=O)CNC([SiH3])C(=O)O → CC(=O)CNC[SiH3].O=C=O: 304
CC(=O)CNC(OC(F)(F)F)C(=O)O → CC(=O)CNCOC(F)(F)F.O=C=O: 336
CC(=O)CNC(C(=O)O)c1ccccc1 → CC(=O)CNCc1ccccc1.O=C=O: 323
CC(=O)CNC(C(=O)O)c1ccc(C)cc1 → CC(=O)CNCc1ccc(C)cc1.O=C=O: 320
CC(=O)CNCC(=O)O → CNCC(C)=O.O=C=O: 332